Computed reactions and their energies (gas phase, no zero-point energy; products apart; machine-learned potential, ±2 kJ/mol)

**CC(C)=C(F)C(C)Br**

| product | reaction energy (kJ/mol) | kind |
|---|---|---|
| Br.C=C(C)/C(F)=C/C | 73 | loss of hydrogen bromide |
| Br.C=C(C)/C(F)=C\C | 90 | loss of hydrogen bromide |
| Br.C=CC(F)=C(C)C | 78 | loss of hydrogen bromide |
| CC(C)=C=C(C)Br.F | 104 | loss of hydrogen fluoride |

**C=NNC(=S)OC(C)(C)Cl**

| product | reaction energy (kJ/mol) | kind |
|---|---|---|
| C=N/N=C(/S)OC(C)(C)Cl | 39 | [1,3] hydrogen shift |
| C#N.CC(C)(Cl)OC(=N)S | -30 | loss of hydrogen cyanide |
| C=C(C)Cl.C=NNC(=O)S | 45 |  |
| C=NN=C=S.CC(C)(O)Cl | 58 |  |
| C=[N+]1[N-]C(OC(C)(C)Cl)S1 | 178 |  |

**CC=C=C(P)C(C)N**

| product | reaction energy (kJ/mol) | kind |
|---|---|---|
| CC=N.CCC#CP | 71 |  |
| C/C=C/[C@@]1(P)N[C@@H]1C | 0 |  |
| CCC1=C(C(C)N)P1 | -8 |  |
| C=CC(P)=C=CC.N | 61 | loss of ammonia |
| C.C#CC(=P)C(C)N | 81 | loss of methane |